Easiest reactions found, calculated (gas phase, electronic energies; products apart, ions in contact; closed-shell steps only; machine-learned potential)

Start: CS(=O)CCCC=O

| product | reaction energy (kcal/mol) | barrier (kcal/mol) |
|---|---|---|
| CS(=O)CC/C=C\O | 5 ± 1 | 42 ± 1 |
| C[S+](O)CC/C=C\[O-] | 33 ± 1 | 45 ± 1 |
| C[S+]1[CH-]CCC(O)O1 | 31 ± 1 | 47 ± 1 |
| [CH2-][S+](O)CCCC=O | 29 ± 1 | 51 ± 1 |
| C[S+](O)[CH-]CCC=O | 29 ± 1 | 52 ± 1 |
| C=CCC=O.C[SH]=O | 34 ± 1 | 60 ± 1 |
| C=CC=O.[CH2-][S+](C)O | 51 ± 1 | 69 ± 1 |
| CS(=O)CC/C=C/O | 9 ± 1 | 73 ± 1 |
| C[S+](O)[CH-]C/C=C\O | 37 ± 1 | 91 ± 2 |

---

Start: CCCCC(C)=O

| product | reaction energy (kcal/mol) | barrier (kcal/mol) |
|---|---|---|
| C=C(C)O.C=CC | 34 ± 1 | 63 ± 1 |
| CCC/C=C(\C)O | 11 ± 1 | 69 ± 1 |
| CCC/C=C(/C)O | 10 ± 1 | 72 ± 1 |
| C=CCC.CC=O | 30 ± 1 | 79 ± 1 |
| CC1(O)CCCC1 | -2 ± 1 | 80 ± 1 |
| C.CCCC=C=O | 27 ± 1 | 89 ± 1 |
| C=C=O.CCCC | 28 ± 1 | 93 ± 1 |
| C=C(C)OCCC | 18 ± 1 | 94 ± 1 |
| C.CC1CCC1=O | 23 ± 1 | 105 ± 1 |

---

Start: CP(C)(=O)CCC[N+](=O)[O-]

| product | reaction energy (kcal/mol) | barrier (kcal/mol) |
|---|---|---|
| C=CCP(C)(C)=O.O=NO | 20 ± 1 | 53 ± 1 |
| C[P+]1(C)CCCO1.O=N[O-] | 35 ± 1 | 54 ± 1 |
| C=CP(C)(C)=O.C=[N+]([O-])O | 42 ± 1 | 63 ± 1 |
| CP(C)(=O)CCCON=O | 3 ± 1 | 65 ± 1 |
| CP(C)(=O)CC/C=[N+](\[O-])O | 12 ± 1 | 66 ± 1 |

---

Start: C=CCCCc1ccc(C)cc1

| product | reaction energy (kcal/mol) | barrier (kcal/mol) |
|---|---|---|
| CC1=CC2CCCCC=C2C=C1 | 9 ± 1 | 61 ± 1 |
| CC1=CCC2(C=C1)CC=CCC2 | 11 ± 1 | 64 ± 2 |

---

Start: C=CCCCCC

| product | reaction energy (kcal/mol) | barrier (kcal/mol) |
|---|---|---|
| C=CC.C=CCC | 23 ± 1 | 59 ± 1 |
| CCCCC1CC1 | 5 ± 1 | 76 ± 2 |
| C[C@H]1CCC[C@@H]1C | -18 ± 1 | 89 ± 1 |
| CC1CCCCC1 | -23 ± 1 | 98 ± 1 |
| C1CCCCCC1 | -15 ± 1 | 100 ± 1 |

---

Start: CCCCOC

| product | reaction energy (kcal/mol) | barrier (kcal/mol) |
|---|---|---|
| C=CCC.CO | 16 ± 1 | 72 ± 1 |
| C=O.CCCC | 9 ± 1 | 88 ± 2 |
| C.CCCC=O | -2 ± 1 | 90 ± 2 |
| C=[O+][CH2-].CCC | 73 ± 1 | 99 ± 2 |
| CC1CC1.CO | 22 ± 1 | 102 ± 1 |
| C1CCC1.CO | 22 ± 1 | 106 ± 2 |
| C=C.CCOC | 25 ± 1 | 110 ± 1 |